Computed reactions and their energies (gas phase, no zero-point energy; closed-shell steps only; ±0.02 eV)

Reactant: CC1OC[SiH2]C1=O
Product: C=CC(=O)[SiH2]CO
Reaction energy: 0.34 eV

Reactant: CC1OC[SiH2]C1=O
Product: CC1OC[SiH]=C1O
Reaction energy: 1.28 eV

Reactant: CC1OC[SiH2]C1=O
Product: CC1=C(O)[SiH2]CO1
Reaction energy: 0.02 eV

Reactant: CC1=C[C@](O)(F)[C@H]1C
Product: C/C=C(C)/C=C(\O)F
Reaction energy: -0.14 eV

Reactant: CC1=C[C@](O)(F)[C@H]1C
Product: C=C(C)C(C)C(=O)F
Reaction energy: -1.01 eV